Calculated reactions, lowest barriers found (gas phase, no zero-point energy; products apart; ±1.8 kJ/mol)

COC(O)SC

| product | barrier (kJ/mol) | reaction energy (kJ/mol) | kind |
|---|---|---|---|
| COC=O.CS | 160 | -7 | loss of methanethiol |
| CO.CSC=O | 179 | +19 | loss of methanol |
| CO[CH-][S+](C)O | 331 | +208 | [1,2] shift of a group |
| COC(=O)SC.[H][H] | 335 | +15 | loss of hydrogen |